Easiest reactions found, calculated (electronic energies, gas phase; relative to separate molecules; products apart, ions in contact; closed-shell steps only; from a machine-learned potential)

CC1(C=O)CCC1

| product | reaction energy (kJ/mol) | barrier (kJ/mol) | kind |
|---|---|---|---|
| C=C1CCC1.C=O | 145 ± 1 | 344 ± 1 | loss of formaldehyde |
| OC1CC12CCC2 | 91 ± 1 | 346 ± 1 |  |

CC(F)F

| product | reaction energy (kJ/mol) | barrier (kJ/mol) | kind |
|---|---|---|---|
| C=CF.F | 101 ± 1 | 288 ± 1 | loss of hydrogen fluoride |
| FCCF | 53 ± 1 | 436 ± 2 |  |

CC(=O)N/C=N/OC(=O)CCF

| product | reaction energy (kJ/mol) | barrier (kJ/mol) | kind |
|---|---|---|---|
| CC(=O)NC#N.O=C(O)CCF | -133 ± 4 | 148 ± 4 |  |
| C/C(O)=N\C=N\OC(=O)CCF | 15 ± 4 | 149 ± 4 | [1,3] hydrogen shift |
| CC(=O)/N=C/NOC(=O)CCF | 15 ± 4 | 190 ± 4 | [1,3] hydrogen shift |
| C.O=C=N/C=N/OC(=O)CCF | 51 ± 4 | 343 ± 4 | loss of methane |

C=C1N=N1.CNC(C)C#N

| product | reaction energy (kJ/mol) | barrier (kJ/mol) | kind |
|---|---|---|---|
| CC1=NN1N(C)C(C)C#N | -40 ± 3 | 153 ± 3 | addition |
| CNC(C)C1=NN2N=C2C1 | 36 ± 3 | 153 ± 3 | [4+2] cycloaddition |
| CNC(C)C1=NCC2=NN21 | -3 ± 3 | 162 ± 3 | [4+2] cycloaddition |
| CNC(C)=C=NC1(C)N=N1 | -60 ± 3 | 170 ± 4 | addition |
| C/[NH+]=C(/C)C#N.CC1=N[N-]1 | 72 ± 9 | 207 ± 9 | hydrogen transfer between molecules |

BrC=C=C1CO1

| product | reaction energy (kJ/mol) | barrier (kJ/mol) | kind |
|---|---|---|---|
| O=C1C/C1=C/Br | -69 ± 2 | 131 ± 9 | [1,3] shift of a group |
| O=C1C/C1=C\Br | -76 ± 2 | 134 ± 9 | [1,3] shift of a group |
| C#CC(=O)CBr | -136 ± 2 | 159 ± 2 |  |
| C#CC1(Br)CO1 | -29 ± 2 | 185 ± 2 | [1,3] shift of a group |
| BrC1C#CCO1 | 144 ± 2 | 266 ± 2 | [1,3] shift of a group |

CC(C)(C)CCF

| product | reaction energy (kJ/mol) | barrier (kJ/mol) | kind |
|---|---|---|---|
| C=CC(C)(C)C.F | 50 ± 2 | 258 ± 2 | loss of hydrogen fluoride |
| CC1(C)CCC1.F | 66 ± 2 | 394 ± 2 | loss of hydrogen fluoride |
| CC(C)(C)/C=C\F.[H][H] | 154 ± 2 | 463 ± 2 | loss of hydrogen |
| C=C(C)C.CCF | 88 ± 2 | 469 ± 2 |  |